Calculated relative energies of isomers, kJ/mol (electronic energies, gas phase; best shapes found; machine-learned potential, ±2 kJ/mol)

isomer,energy
CC1(C#N)CCC=N1,0
C=C(C#N)CCC=N,60
C/C=C\N=C(/C)C#N,71
[C-]#[N+]C(C)(C#N)CC,86